Calculated reactions, lowest barriers found (gas phase, no zero-point energy; reactants and products apart; machine-learned potential)

# CCPC(C)(N)CC=N

| product | barrier (kJ/mol) | reaction energy (kJ/mol) | kind |
|---|---|---|---|
| C=CN.CCPC(C)=N | 203 ± 3 | 72 ± 3 |  |
| C=C(N)PCC.C=CN | 245 ± 3 | 85 ± 3 |  |
| CCP[C@]1(C)C[C@H](N)N1 | 274 ± 3 | 29 ± 3 |  |
| C=C(CC=N)PCC.N | 303 ± 3 | 63 ± 3 | loss of ammonia |
| CC=N.CCPC(C)=N | 398 ± 3 | 59 ± 3 |  |


# C1=NSNC1

| product | barrier (kJ/mol) | reaction energy (kJ/mol) | kind |
|---|---|---|---|
| C#N.C=[NH+][S-] | 166 ± 2 | 107 ± 2 | retro-[3+2] cycloaddition |
| C1=CN[SH+][N-]1 | 231 ± 1 | 153 ± 2 | hydrogen shift |
| C1CN=S=N1 | 250 ± 2 | 49 ± 1 | [1,4] hydrogen shift |
| N=CCN=S | 276 ± 2 | 114 ± 8 |  |
| N/C=C\N=S | 322 ± 2 | 45 ± 8 |  |


# C#CC(C(=O)F)=C1CC1

| product | barrier (kJ/mol) | reaction energy (kJ/mol) | kind |
|---|---|---|---|
| C#CC1=C(F)OCC1=C | 149 ± 3 | -24 ± 3 | [1,5] shift of a group |
| C=C1CC=C=C1C(=O)F | 206 ± 9 | 43 ± 9 | [1,5] shift of a group |
| C=C=C(C(=O)F)C1=CC1 | 250 ± 3 | 56 ± 3 | [1,5] hydrogen shift |
| FC1=C2C(=CO1)C21CC1 | 347 ± 3 | 211 ± 3 |  |


# C=C(C)/C=C\Br.O=C(Br)NON1OO1

| product | barrier (kJ/mol) | reaction energy (kJ/mol) | kind |
|---|---|---|---|
| C=C(/C=C\Br)CC(O)(Br)NON1OO1 | 162 ± 4 | -9 ± 4 | addition |


# CCC(C)NC(=S)Cl

| product | barrier (kJ/mol) | reaction energy (kJ/mol) | kind |
|---|---|---|---|
| CCC(C)N=C=S.Cl | 132 ± 2 | 33 ± 2 | loss of hydrogen chloride |
| CCC(C)/N=C(/S)Cl | 164 ± 2 | 41 ± 2 | [1,3] hydrogen shift |
| C/C=C/C.N=C(S)Cl | 243 ± 2 | 131 ± 2 |  |
| C=CCC.N=C(S)Cl | 246 ± 2 | 141 ± 2 |  |
| CCC(C)SC(=N)Cl | 272 ± 2 | 25 ± 2 | [1,3] shift of a group |
| C[C@H]1CC[C@](S)(Cl)N1 | 319 ± 2 | 5 ± 2 |  |


# N[C@H](CCl)[C@@H](NS)OC(=O)F

| product | barrier (kJ/mol) | reaction energy (kJ/mol) | kind |
|---|---|---|---|
| NC(/C=N/S)CCl.O=C(O)F | 89 ± 3 | 62 ± 3 |  |
| N/C(=C/NS)CCl.O=C(O)F | 136 ± 3 | 83 ± 3 |  |
| O[C@]1(F)N[C@H](CCl)[C@@H](NS)O1 | 188 ± 3 | 11 ± 3 |  |
| N[C@H](CCl)[C@H]1NS[C@@](O)(F)O1 | 203 ± 3 | 27 ± 3 |  |